Calculated reactions and barriers (gas phase, no zero-point energy; reactants and products apart; closed-shell steps only; from a machine-learned potential, ±3 kJ/mol)

FC(F)[C:2]#[CH:1].c1c[cH:4]o[cH:3]1>>FC(F)[C:2]1=[CH:1][C@@H:4]2C=C[C@H:3]1O2
formed C1–C4, C2–C3
ΔE = -76 kJ/mol; activation energy 91 kJ/mol

F[CH:2](F)C#[CH:1].c1c[cH:3][cH:4]o1>>F[C:2](F)=C=[CH:1][CH:3]1C=CO[CH2:4]1
broken C2–H5; formed C1–C3, H5–C4
ΔE = -7 kJ/mol; activation energy 178 kJ/mol

F[CH:2](C#[CH:1])[F:3].c1c[cH:4][cH:5]o1>>F[CH:2]=C=[CH:1][C@H:5]1OC=C[C@H:4]1[F:3]
broken C2–F3; formed C1–C5, F3–C4
ΔE = -19 kJ/mol; activation energy 235 kJ/mol

* * *

Cl[C:1]#[CH:2].c1c[cH:4]o[cH:3]1>>Cl[C:1]1=[CH:2][C@@H:3]2C=C[C@H:4]1O2
formed C1–C4, C2–C3
ΔE = -82 kJ/mol; activation energy 106 kJ/mol

ClC#[CH:1].c1c[cH:3]o[cH:2]1>>ClC#[C:1][CH:3]1C=C[CH2:2]O1
broken C1–H4; formed C1–C3, H4–C2
ΔE = -14 kJ/mol; activation energy 197 kJ/mol

* * *

C#[C:1][CH2:2]O.N[NH2:3]>>C#[CH:1].N[NH:3][CH2:2]O
broken C1–C2, N3–H4; formed C1–H4, C2–N3
ΔE = -5 kJ/mol; activation energy 325 kJ/mol